Loss of hydrogen chloride, calculated (gas phase, electronic energies; reactants and products apart; closed-shell steps only; machine-learned potential)

(barrier, reaction energy; kcal/mol)
CC(Cl)(Cl)SC#N | C=C(Cl)SC#N.Cl | 56.4 ± 0.6 | 16.9 ± 0.5
O=C=NOCC(O)(F)Cl | Cl.O=C=NO/C=C(\O)F | 53.4 ± 0.6 | 26.2 ± 0.6
CP(Cl)N(C=O)CN | C=PN(C=O)CN.Cl | 56.4 ± 0.6 | 37.5 ± 0.6
CCN(C)CNCCl | C=NCN(C)CC.Cl | 29.0 ± 0.6 | 20.9 ± 0.6
C=C=C(CCl)C(=O)Cl | C#CC(=C=O)CCl.Cl | 53.2 ± 0.6 | 30.2 ± 0.6
O=C(Cl)C1(S)CO1 | Cl.O=C1SC12CO2 | 41.6 ± 0.5 | 29.7 ± 0.5
N#CCC(=N)Cl | Cl.N#CCC#N | 48.0 ± 0.4 | 7.6 ± 0.4
CN(C)[SiH2]CC1(Cl)NC=C1Cl | CN(C)[SiH2]CC1=NC=C1Cl.Cl | 43.4 ± 0.8 | 37.1 ± 0.8
C=C(C)C(C)(Cl)NSS | C=C(C)/C(C)=N/SS.Cl | 21.6 ± 0.6 | 9.0 ± 0.6
C/C=C(/C)OCl.OC1=CCN1 | C=CC(C)=O.Cl.O=C1CCN1 | 3.3 ± 2.1 | -68.6 ± 0.8